[R]COC=C (loss of acetylene): calculated barriers against R (gas phase, electronic energies; products apart; closed-shell steps only; lowest routes found)

R = fluoro: C=COCF → C#C.OCF

R,barrier / kJ/mol,reaction energy / kJ/mol
methyl,343 ± 1,147 ± 1
2-hydroxyethyl,343 ± 1,134 ± 1
H,344 ± 1,147 ± 1
4-aminophenyl,344 ± 3,142 ± 3
acetamido,345 ± 2,129 ± 2
2-thienyl,345 ± 3,137 ± 3
4-fluorophenyl,346 ± 3,142 ± 3
2-furyl,348 ± 2,138 ± 2
dimethylphosphino,349 ± 2,147 ± 2
fluoromethyl,349 ± 2,136 ± 2
dihydroxyboryl,351 ± 2,136 ± 2
bromo,352 ± 2,131 ± 2
chloro,353 ± 1,130 ± 2
cyano,353 ± 2,138 ± 2
trifluoromethoxy,354 ± 3,126 ± 3
phenoxy,357 ± 2,128 ± 2
fluoro,359 ± 2,144 ± 2
methoxy,363 ± 1,135 ± 1